Calculated reactions, lowest barriers found (gas phase, electronic energies; products apart; closed-shell steps only; machine-learned potential)

**C=C=C(CNN)C(C)(C)OC**
- C=CC(CNN)=C(C)C.C=O: barrier 1.91 ± 0.03 eV   ΔE = -0.08 ± 0.03 eV
- C=C(C)OC.CC#CCNN: barrier 2.67 ± 0.03 eV   ΔE = +0.72 ± 0.03 eV
- COC1(C)CCC=C1CNN: barrier 4.61 ± 0.03 eV   ΔE = -1.32 ± 0.03 eV

* * *

**CC1(C)BNCC=C1F**
- BNC/C=C(/F)C(=C)C: barrier 2.50 ± 0.03 eV   ΔE = +1.31 ± 0.03 eV
- C.CC1=C(F)C=CNB1: barrier 3.08 ± 0.03 eV   ΔE = -0.23 ± 0.03 eV
- B=NCCC(F)=C(C)C: barrier 3.92 ± 0.03 eV   ΔE = +1.21 ± 0.03 eV
- B=NC/C=C(/F)C(C)C: barrier 3.94 ± 0.03 eV   ΔE = +1.30 ± 0.03 eV
- C/C=C(/F)C(C)(C)B=N: barrier 3.98 ± 0.03 eV   ΔE = +0.88 ± 0.03 eV

* * *

**C=COCCl**
- C=CCl.C=O: barrier 3.20 ± 0.02 eV   ΔE = +0.63 ± 0.02 eV
- O=CCCCl: barrier 3.25 ± 0.09 eV   ΔE = -0.78 ± 0.02 eV
- ClC1CCO1: barrier 3.52 ± 0.02 eV   ΔE = 0.00 ± 0.02 eV
- C#C.OCCl: barrier 3.65 ± 0.02 eV   ΔE = +1.35 ± 0.02 eV
- C=CCOCl: barrier 3.82 ± 0.09 eV   ΔE = +1.56 ± 0.02 eV